[1,6] hydrogen shift, calculated barrier and reaction energy (electronic energies, gas phase; closed-shell steps only; machine-learned potential)

(barrier, reaction energy; kcal/mol)
C=C=C(N)CC(=S)C(C)=N>>C=C=C([NH-])CC(=S)C(C)=[NH2+]  28 ± 1  26 ± 2
N#CC/C=C/N>>[NH+]#CC/C=C/[NH-]  70 ± 1  67 ± 1
C=C(COC)N=C=CC>>C=C[C]/N=C(\C)COC  60 ± 1  21 ± 1
C/N=C\C(F)=C=S>>C=N/C=C(/F)[C]S  39 ± 1  31 ± 1